Calculated reactions, lowest barriers found (gas phase, no zero-point energy; reactants and products apart)

B.O/C=C/c1ccccc1

| product | reaction energy (eV) | barrier (eV) |
|---|---|---|
| BC(CO)c1ccccc1 | -1.22 ± 0.03 | -0.37 ± 0.03 |
| BC1C=CCC=C1/C=C/O | 0.02 ± 0.03 | 1.58 ± 0.03 |
| BC1C=CCC(/C=C/O)=C1 | -0.08 ± 0.03 | 1.61 ± 0.03 |
| [OH+]=CC1[BH2-]C12C=CCC=C2 | 0.00 ± 0.03 | 1.69 ± 0.03 |
| BC1C=CC=C/C1=C\CO | 0.06 ± 0.03 | 1.98 ± 0.03 |
| BC(O)/C=C1\C=CC=CC1 | 0.08 ± 0.03 | 2.43 ± 0.09 |

CS/C=C\O.FB(F)F

| product | reaction energy (eV) | barrier (eV) |
|---|---|---|
| CS/C(=C\O)B(F)F.F | 0.99 ± 0.03 | 1.90 ± 0.03 |
| C/[S+]=C/C(O)=[B-](F)F.F | 1.26 ± 0.03 | 3.10 ± 0.03 |

FB(F)F.O/C=C\CF

| product | reaction energy (eV) | barrier (eV) |
|---|---|---|
| F.FC/C=C\OB(F)F | 0.25 ± 0.03 | 1.06 ± 0.03 |
| F.O/C=C(\CF)B(F)F | 0.99 ± 0.03 | 1.93 ± 0.03 |
| O[C@H](B(F)F)[C@H](F)CF | 1.04 ± 0.03 | 2.02 ± 0.03 |

CO/C=C\O.FB(F)F

| product | reaction energy (eV) | barrier (eV) |
|---|---|---|
| CO[C@H](F)[C@@H](O)B(F)F | 0.71 ± 0.03 | 1.21 ± 0.03 |
| CO[C@H](B(F)F)[C@@H](O)F | 0.84 ± 0.03 | 1.43 ± 0.03 |
| CO/C(=C\O)B(F)F.F | 1.32 ± 0.03 | 2.26 ± 0.03 |

FB(F)F.O=C(O)/C=C\O

| product | reaction energy (eV) | barrier (eV) |
|---|---|---|
| O=C=CC=O.[OH2+][B-](F)(F)F | 1.09 ± 0.03 | 0.90 ± 0.03 |
| F.O=C(O)/C=C\OB(F)F | 0.74 ± 0.03 | 1.29 ± 0.03 |
| O=C(O)[C@H](B(F)F)[C@@H](O)F | 1.06 ± 0.03 | 1.40 ± 0.03 |
| O/C=C\C(O)=[O+]\[B-](F)(F)F | -0.60 ± 0.03 | 1.46 ± 0.03 |

FB(F)F.O/C=C\O

| product | reaction energy (eV) | barrier (eV) |
|---|---|---|
| O=CC([OH2+])[B-](F)(F)F | 0.54 ± 0.02 | 0.71 ± 0.02 |
| O[C@@H](B(F)F)[C@H](O)F | 0.63 ± 0.02 | 0.92 ± 0.02 |
| F.O/C=C(\O)B(F)F | 0.97 ± 0.02 | 2.16 ± 0.02 |

FB(F)F.O/C=C/Cl

| product | reaction energy (eV) | barrier (eV) |
|---|---|---|
| F.FB(F)O/C=C/Cl | 0.20 ± 0.02 | 0.94 ± 0.02 |
| O[C@H](F)[C@H](Cl)B(F)F | 0.53 ± 0.02 | 1.10 ± 0.02 |
| F.O/C(=C/Cl)B(F)F | 1.30 ± 0.02 | 2.57 ± 0.02 |

C#C/C=C/O.FB(F)F

| product | reaction energy (eV) | barrier (eV) |
|---|---|---|
| C#C/C=C/OB(F)F.F | 0.22 ± 0.03 | 1.01 ± 0.03 |
| C#C[C@H](B(F)F)[C@H](O)F | 0.70 ± 0.03 | 1.28 ± 0.03 |
| OC(F)C=C=CB(F)F | 0.45 ± 0.03 | 1.65 ± 0.03 |
| F.O/C=C/C#CB(F)F | 0.90 ± 0.03 | 1.88 ± 0.03 |
| C#CC/C=[O+]/[B-](F)(F)F | -0.59 ± 0.03 | 2.39 ± 0.03 |
| C#CC/C=[O+]\[B-](F)(F)F | -0.57 ± 0.03 | 2.39 ± 0.03 |
| C=C=C/C=[O+]\[B-](F)(F)F | -0.91 ± 0.03 | 3.27 ± 0.03 |